Calculated start, saddle point and product (electronic energies, gas phase; machine-learned potential, ±0.8 kcal/mol)

CSC(=N)OC1CCSCC1 → CSC#N.OC1CCSCC1

Reactant (Å):
C 2.81 0.09 -1.41
S 2.68 -1.30 -0.27
C 1.09 -1.94 -0.71
N 0.92 -3.19 -0.69
O 0.13 -1.05 -1.07
C -0.22 -0.06 -0.07
C -0.95 -0.73 1.08
C -1.32 0.29 2.15
S -2.45 1.56 1.54
C -1.44 2.12 0.15
C -1.06 0.98 -0.79
H 2.72 -0.25 -2.44
H 2.08 0.86 -1.20
H 3.81 0.50 -1.26
H -0.06 -3.40 -0.87
H 0.70 0.40 0.31
H -0.31 -1.49 1.52
H -1.85 -1.21 0.70
H -1.84 -0.19 2.98
H -0.43 0.77 2.55
H -2.04 2.86 -0.38
H -0.55 2.62 0.53
H -1.95 0.50 -1.19
H -0.48 1.37 -1.63

Transition state (Å), 60 kcal/mol above it:
C 3.04 -0.56 -0.03
S 2.75 -2.34 0.01
C 1.12 -2.46 -0.50
N 0.19 -3.20 -0.73
O 0.36 -0.94 -1.21
C -0.15 0.14 -0.43
C -0.58 -0.31 0.96
C -1.10 0.85 1.80
S -2.57 1.61 1.09
C -1.88 1.99 -0.54
C -1.30 0.76 -1.22
H 2.72 -0.16 -0.98
H 2.54 -0.07 0.80
H 4.12 -0.45 0.08
H -0.28 -2.11 -1.18
H 0.64 0.89 -0.33
H 0.27 -0.77 1.47
H -1.36 -1.08 0.87
H -1.39 0.51 2.79
H -0.33 1.61 1.92
H -2.69 2.41 -1.12
H -1.12 2.76 -0.43
H -2.08 0.00 -1.35
H -0.93 1.02 -2.21

Product (Å), at 1 kcal/mol:
C 3.29 -1.94 0.33
S 2.82 -3.58 -0.29
C 1.15 -3.36 -0.31
N -0.00 -3.20 -0.34
O 0.73 -0.26 -1.06
C -0.12 0.72 -0.50
C -0.46 0.38 0.95
C -1.27 1.48 1.63
S -2.87 1.75 0.83
C -2.25 2.04 -0.84
C -1.37 0.91 -1.35
H 2.82 -1.17 -0.28
H 3.00 -1.85 1.37
H 4.37 -1.90 0.24
H 0.26 -1.10 -1.04
H 0.46 1.65 -0.52
H 0.48 0.24 1.49
H -1.01 -0.56 0.98
H -1.50 1.21 2.66
H -0.72 2.42 1.64
H -3.13 2.15 -1.47
H -1.71 2.99 -0.86
H -1.94 -0.02 -1.35
H -1.05 1.12 -2.37

Changing bonds at start, saddle and product (Å; atoms numbered as listed): C3-O5 1.37, 1.84, 3.22; N4-H15 1.02, 1.27, 2.22; O5-H15 2.37, 1.32, 0.96